Calculated reactions, lowest barriers found (gas phase, electronic energies; closed-shell steps only; from a machine-learned potential, ±0.6 kcal/mol)

# C=NC/C(Cl)=C/OC=O
  C=NCC(Cl)(C=O)C=O   reaction energy 2 kcal/mol, barrier 55 kcal/mol
  O=COC1=C(Cl)CNC1   reaction energy -12 kcal/mol, barrier 66 kcal/mol